[R]CS(=O)(=O)Cl with silane: calculated barriers for 12 substituents R (gas phase, electronic energies; reactants and products apart; closed-shell steps only; lowest routes found; ±2 kJ/mol)

R = silyl: O=S(=O)(Cl)C[SiH3].[SiH4] → O=[SH](=O)C[SiH3].[SiH3]Cl

| R | barrier (kJ/mol) | reaction energy (kJ/mol) |
|---|---|---|
| fluoro | 226 | -106 |
| H | 240 | -103 |
| methoxymethyl | 236 | -111 |
| chloro | 236 | -109 |
| bromo | 238 | -110 |
| acetoxy | 230 | -111 |
| silyl | 243 | -104 |
| allyl | 238 | -100 |
| trimethylsilyl | 239 | -98 |
| isopropyl | 250 | -102 |
| chloromethyl | 239 | -107 |
| methoxy | 225 | -103 |